Calculated reaction path (gas phase, electronic energies; ±0.7 kcal/mol)

BN1CC(C)=C(Cl)N1ON → BN1CC(C)([NH2+][O-])C(Cl)=N1 ([2,3] sigmatropic shift)

Reactant (Å):
B 2.34 0.90 -1.04
N 1.14 0.54 -0.44
C -0.18 0.40 -1.07
C -1.11 0.40 0.10
C -2.59 0.43 -0.02
C -0.36 0.36 1.20
Cl -0.87 0.26 2.82
N 1.05 0.36 0.97
O 1.57 -0.94 1.33
N 0.89 -1.98 0.61
H 2.32 1.05 -2.22
H 3.30 1.03 -0.36
H -0.27 -0.53 -1.64
H -0.35 1.24 -1.74
H -3.06 0.38 0.96
H -2.92 1.33 -0.52
H -2.93 -0.42 -0.61
H 0.50 -2.56 1.33
H 1.64 -2.50 0.17

Transition state (Å), 5.9 kcal/mol above it:
B 2.42 0.89 -1.02
N 1.18 0.68 -0.39
C -0.12 0.52 -1.06
C -1.04 0.37 0.11
C -2.51 0.21 -0.00
C -0.28 0.53 1.21
Cl -0.82 0.48 2.83
N 1.07 0.65 0.98
O 1.51 -1.18 1.41
N 0.73 -1.94 0.67
H 2.42 0.92 -2.21
H 3.38 1.04 -0.35
H -0.13 -0.35 -1.72
H -0.35 1.41 -1.65
H -2.96 0.10 0.98
H -2.96 1.08 -0.50
H -2.75 -0.67 -0.61
H 0.08 -2.49 1.22
H 1.23 -2.45 -0.05

Product (Å), at -20.4 kcal/mol:
B 2.43 1.60 -0.93
N 1.43 0.88 -0.29
C 0.51 -0.11 -0.88
C -0.54 -0.33 0.19
C -1.91 0.27 -0.07
C 0.17 0.31 1.36
Cl -0.46 0.19 2.94
N 1.20 0.99 1.08
O 0.48 -2.46 0.62
N -0.69 -1.80 0.47
H 2.54 1.43 -2.10
H 3.11 2.34 -0.29
H 1.04 -1.05 -1.03
H 0.10 0.27 -1.81
H -2.59 0.08 0.75
H -1.82 1.35 -0.20
H -2.33 -0.14 -0.99
H -1.27 -1.87 1.32
H -1.26 -2.20 -0.29

Bond lengths, start to saddle to product (Å; atoms in order): N8–O9 1.44, 1.92, 3.56; C4–N10 3.15, 2.97, 1.51